Calculated start, saddle point and product (gas phase, no zero-point energy; machine-learned potential, ±0.7 kcal/mol)

C/C([SiH3])=N\C1(C)CSNO1 → C=C(CSNO)/N=C(\C)[SiH3]

Reactant (Å):
C 0.20 1.46 1.27
C -0.46 0.11 1.12
Si -1.59 -0.46 2.52
N -0.34 -0.73 0.16
C 0.50 -0.51 -1.02
C 1.97 -0.37 -0.71
C -0.10 0.59 -1.91
S -1.20 -0.31 -3.05
N -0.90 -1.83 -2.27
O 0.42 -1.72 -1.78
H 0.65 1.84 0.36
H -0.54 2.18 1.62
H 0.97 1.40 2.04
H -0.82 -0.46 3.78
H -2.69 0.51 2.66
H -2.11 -1.80 2.22
H 2.28 -1.19 -0.06
H 2.20 0.57 -0.22
H 2.53 -0.43 -1.64
H 0.68 1.08 -2.49
H -0.65 1.33 -1.33
H -1.47 -1.85 -1.42

Transition state (Å), 61.0 kcal/mol above it:
C 0.75 1.81 1.29
C -0.08 0.57 1.47
Si -0.85 0.19 3.15
N -0.36 -0.26 0.53
C 0.14 -0.20 -0.75
C 1.48 -0.55 -1.05
C -0.84 0.20 -1.79
S -0.58 -0.69 -3.37
N -0.69 -2.30 -2.80
O -0.14 -2.43 -1.56
H 1.08 1.94 0.26
H 0.17 2.68 1.60
H 1.62 1.76 1.94
H 0.22 0.28 4.17
H -1.86 1.23 3.45
H -1.46 -1.14 3.13
H 1.04 -1.69 -1.42
H 2.16 -0.62 -0.21
H 1.89 -0.13 -1.96
H -0.66 1.24 -2.08
H -1.85 0.09 -1.42
H -1.67 -2.58 -2.72

Product (Å), at 14.6 kcal/mol:
C 0.86 2.11 1.08
C -0.09 1.03 1.54
Si -0.91 1.23 3.23
N -0.41 -0.02 0.89
C 0.15 -0.32 -0.37
C 1.43 -0.64 -0.54
C -0.91 -0.33 -1.44
S -0.42 -0.78 -3.12
N -0.62 -2.46 -3.21
O 0.30 -3.19 -2.39
H 1.08 2.03 0.02
H 0.45 3.09 1.31
H 1.81 2.02 1.62
H 0.13 1.41 4.26
H -1.74 2.45 3.22
H -1.73 0.05 3.53
H 0.85 -3.64 -3.04
H 2.11 -0.62 0.30
H 1.79 -0.98 -1.50
H -1.34 0.67 -1.53
H -1.73 -0.98 -1.13
H -1.53 -2.72 -2.85

Bond lengths, start to saddle to product (Å; atoms in order): C5–O10 1.43, 2.40, 3.51; C6–H17 1.09, 1.28, 3.95; O10–H17 2.59, 1.40, 0.96